Easiest reactions found, calculated (electronic energies, gas phase; relative to separate molecules; ±0.8 kcal/mol)

**C/C=C1\NS1.O[C@H]1C[C@H]1OBr**

| product | barrier (kcal/mol) | reaction energy (kcal/mol) | kind |
|---|---|---|---|
| C[C@@H](O[C@H]1C[C@H]1OBr)[C@H]1NS1 | 54.9 | -24.8 | addition |